[R]C=O with imidazole (addition): computed barriers for 9 substituents R (gas phase, no zero-point energy; relative to separate molecules; lowest routes found; machine-learned potential, ±0.03 eV)

R = 2-oxopropyl: CC(=O)CC=O.c1c[nH]cn1 → CC(=O)CC(O)n1ccnc1

| R | barrier (eV) | reaction energy (eV) |
|---|---|---|
| ethyl | 1.69 | -0.61 |
| H | 1.79 | -0.76 |
| cyano | 1.94 | -0.62 |
| 2-thienyl | 1.95 | -0.33 |
| tert-butyl | 2.07 | -0.58 |
| acetoxy | 2.16 | -0.54 |
| 2-oxopropyl | 2.18 | -0.70 |
| methoxy | 2.22 | 0.04 |
| fluoro | 2.27 | -0.23 |